Calculated reactions (gas phase, no zero-point energy; relative to the pair in contact; products in contact; ±2 kJ/mol)

reactant: N#CC1=[CH:1]C1.N#[C-:2]
product: N#CC1=[C-:1]C1.N#[CH:2]
bonds: broken C1–H3; formed H3–C2
barrier: 40 kJ/mol
reaction energy: 32 kJ/mol

reactant: N#C[C:1]1=C[CH2:2]1.N#[C-:3]
product: N#C/[C-:1]=C/[CH2:2][C:3]#N
bonds: broken C1–C2; formed C2–C3
barrier: 85 kJ/mol
reaction energy: -146 kJ/mol

reactant: N#C[C:1]1=C[CH2:2]1.N#[C-:3]
product: N#C[C-:1](C=[CH2:2])[C:3]#N
bonds: broken C1–C2; formed C1–C3
barrier: 138 kJ/mol
reaction energy: -263 kJ/mol

reactant: C(C1=CC1)#[N:1].N#[C-:2]
product: N#[C:2]/[N:1]=[C-]\C1=CC1
bonds: formed N1–C2
barrier: 193 kJ/mol
reaction energy: 104 kJ/mol